Calculated barriers (electronic energies, gas phase; relative to separate molecules; closed-shell steps only; machine-learned potential)

product, barrier (kcal/mol)

# NN1SNC(O)C1=O
N/N=C(\[O-])C(O)[NH+]=S	25.2 ± 2.1
Nn1sncc1=O.O	56.0 ± 0.6
NN1SNC(O)=C1O	83.8 ± 0.6

* * *

# CN1[C@@H](C#N)[C@H]1S
CNC(C#N)C=S	34.1 ± 0.5
CN(C=S)C=C=N	37.2 ± 0.5
C/[N+](=C/S)[CH-]C#N	38.7 ± 0.5

* * *

# C=CCCN=S
C=CCSN=C	12.2 ± 2.0
C1=NSCCC1	46.9 ± 2.0
C=CC/C=N/S	52.4 ± 2.0

* * *

# N=C1CCN1.S=C1SC1Cl
N=C1CC[NH+]1C1([S-])SC1Cl	11.0 ± 0.7
NC1=[NH+]CC1.S=C=C([S-])Cl	22.8 ± 0.7

* * *

# C/C(Cl)=C\SS.C/N=C(/Cl)C#N
C=C(Cl)[C@H](SS)[C@](Cl)(C#N)NC	33.2 ± 0.8
C=N[C@](Cl)(C#N)[C@@H](SS)[C@H](C)Cl	37.2 ± 0.8
C=N[C@](Cl)(C#N)[C@@](C)(Cl)CSS	37.8 ± 0.9
C/N=C(/Cl)C(=N)SS/C=C(\C)Cl	47.1 ± 0.8

* * *

# CCC1=CNCN=C1C
C=N/C(C)=C(\C=N)CC	29.5 ± 0.6
CCC1=C(C)NCN=C1	50.3 ± 0.6
CCC1=C(C)N=CNC1	54.1 ± 0.6
CCC1=CNC=[NH+][C-]1C	78.2 ± 0.8

* * *

# C[C@H]1O[C@]1(F)S.FC1NNSS1
C[C@@H](N1NSS[C@H]1F)[C@@](O)(F)S	35.7 ± 0.9

* * *

# CC1(F)CSC1(C)C
C=C(C)C(C)(F)CS	59.9 ± 2.1
C=C1CSC1(C)C.F	63.8 ± 0.6
CC1=CSC1(C)C.F	64.2 ± 0.6
C=S.CC(C)=C(C)F	71.6 ± 2.1